Calculated barriers (gas phase, no zero-point energy; relative to separate molecules; closed-shell steps only)

# CC(CF)CP
* C=C(C)CP.F, barrier 2.73 ± 0.02 eV  (loss of hydrogen fluoride)
* CC1CPC1.F, barrier 3.29 ± 0.02 eV  (loss of hydrogen fluoride)
* F.PCC1CC1, barrier 3.67 ± 0.02 eV  (loss of hydrogen fluoride)
* C=CCP.CF, barrier 4.58 ± 0.02 eV  (loss of fluoromethane)
* C/C=C/P.CF, barrier 4.86 ± 0.02 eV  (loss of fluoromethane)
* C/C=C\F.CP, barrier 5.17 ± 0.02 eV

---

# CN[C@H](C)[C@](N)(F)CN
* CNC(C)C(=N)CN.F, barrier 1.60 ± 0.03 eV  (loss of hydrogen fluoride)
* C[NH2+][C-](C)C(N)(F)CN, barrier 3.54 ± 0.03 eV
* CN.CNC(C)C(=N)F, barrier 4.45 ± 0.03 eV  (loss of methylamine)
* CCNC.N=C(F)CN, barrier 4.71 ± 0.03 eV
* C=N.CN[C@H](C)[C@H](N)F, barrier 5.09 ± 0.03 eV
* CNCCC(N)(F)CN, barrier 5.33 ± 0.03 eV

---

# CO/C=C1\CC1(C)C
* C=C1C(OC)C1(C)C, barrier 1.85 ± 0.09 eV  ([1,3] shift of a group)

---

# N=CC(=O)O.O[C@H]1C[C@@H]1SS
* N=CC(O)(O)O[C@H]1C[C@@H]1SS, barrier 1.64 ± 0.03 eV  (addition)
* N=CC(O)(O)SS[C@H]1C[C@@H]1O, barrier 1.77 ± 0.03 eV  (addition)
* N=CC(=O)O[C@H]1C[C@@H]1SS.O, barrier 2.13 ± 0.03 eV